Computed reactions and their energies (gas phase, no zero-point energy; reactants and products apart; closed-shell steps only; machine-learned potential, ±0.6 kcal/mol)

CNOC1=CN1.O=C1[C@H]2[C@H](S)[C@@H]12
1. CNOC1=CN1.O=C1CC1C=S; energy change -7.8 kcal/mol

C=C(C)[C@H](N[SiH3])[C@H](C)CCl
1. C[C@H](CCl)[C@H]1N[SiH2]C1(C)C; energy change -3.6 kcal/mol
2. C=C(C)C(N[SiH3])C(=C)C.Cl; energy change 17.6 kcal/mol
3. C=C(C)C(N[SiH2]Cl)C(C)C; energy change -41.5 kcal/mol

CCC(O)(F)CNC
1. CCC(=O)CNC.F; energy change 12.9 kcal/mol
2. C/C=C(\O)CNC.F; energy change 20.9 kcal/mol
3. CC/C(O)=C/NC.F; energy change 19.2 kcal/mol
4. C/C=C(\F)CNC.O; energy change 25.6 kcal/mol
5. CCC(=O)F.CNC; energy change 10.4 kcal/mol
6. CC/C(F)=C\NC.O; energy change 26.4 kcal/mol
7. CC.CNCC(=O)F; energy change 10.0 kcal/mol

C=C(O)C(=O)N(C)CO
1. C=C(O)/C(O)=N\C.C=O; energy change 34.0 kcal/mol
2. C=C(O)C(=O)NC.C=O; energy change 15.4 kcal/mol
3. CN(CO)C1(O)CC1=O; energy change 46.1 kcal/mol
4. CN(CO)C1=C(O)CO1; energy change 47.6 kcal/mol